Computed reactions, easiest found (electronic energies, gas phase; reactants and products apart; ±0.8 kcal/mol)

**C/C(O)=C/CP.N#CC1=C(N)N1**
→ C/C(O)=C/CP.N#CC1N=C1N: ΔE -34.5 kcal/mol, barrier 8.6 kcal/mol
→ C[C@@H](O)[C@H](CP)[C@@]1(C#N)N=C1N: ΔE -54.8 kcal/mol, barrier 14.3 kcal/mol
→ CC(=O)CCP.N#CC(N)=C=N: ΔE -46.4 kcal/mol, barrier 17.9 kcal/mol
→ CC(=O)C(CP)C(=N)C1=C(N)N1: ΔE -22.0 kcal/mol, barrier 19.4 kcal/mol
→ CC(O)(/C=C/P)/N=C/C1=C(N)N1: ΔE -2.7 kcal/mol, barrier 40.6 kcal/mol